Partners for C1=CC1: lowest computed barriers found (electronic energies, gas phase; relative to the pair in contact; products in contact; machine-learned potential, ±0.3 kcal/mol)

| partner | products | barrier (kcal/mol) | reaction energy (kcal/mol) |
|---|---|---|---|
| methoxymethyl cation | C/[O+]=C\C1CC1 | 2.3 | -65.8 |
| methaniminium | C[NH2+]C1C=C1 | 7.7 | -31.8 |
| ammonium | C=C[CH2+].N | 17.0 | -3.6 |
| nitrite | O=NOC1[CH-]C1 | 24.8 | +21.0 |
| chloride | [CH2-]/C=C/Cl | 36.8 | +9.9 |